Computed reactions, easiest found (gas phase, no zero-point energy; products apart; machine-learned potential)

reaction, barrier, reaction energy (kJ/mol)
C/C(O)=N\N>>CC(=O)NN  138 ± 2  -47 ± 1
C/C(O)=N\N>>C=C(O)N=N.[H][H]  305 ± 1  173 ± 1
C/C(O)=N\N>>C=C=NN.O  357 ± 2  152 ± 1
C/C(O)=N\N>>C.NN=C=O  369 ± 2  57 ± 2
C=CC(O)(C=O)OC>>C/C=C(/O)C=O.C=O  185 ± 1  30 ± 1
C=CC(O)(C=O)OC>>C/C=C(\O)C=O.C=O  188 ± 1  15 ± 1
C=CC(O)(C=O)OC>>C=CC(=O)C=O.CO  197 ± 1  54 ± 1
C=CC(O)(C=O)OC>>C=C/C(O)=C/O.C=O  227 ± 1  72 ± 1
C=CC(O)(C=O)OC>>C=CC(=O)OC.[C-]#[O+].[H][H]  266 ± 2  29 ± 1
C=CC(O)(C=O)OC>>C=CC(=C=O)OC.O  326 ± 2  108 ± 1
C=CC(O)(C=O)OC>>C=C.COC(=O)C=O  355 ± 1  22 ± 1
C=C1OCCC=C1OF>>C=C1OCCC(F)C1=O  59 ± 9  -341 ± 3
CO[C@](N)(O)[C@@](C)(N)CBr>>CC(N)(CBr)C(=N)O.CO  200 ± 3  59 ± 3
CO[C@](N)(O)[C@@](C)(N)CBr>>COC(=N)C(C)(N)CBr.O  223 ± 3  42 ± 3
C=CC1(OC)CCCO1>>C/C=C1\CCCO1.C=O  197 ± 2  56 ± 2
C=CC1(OC)CCCO1>>C/C=C(\CCC=O)OC  214 ± 2  8 ± 2
C=CC1(OC)CCCO1>>C=C=C(CCCO)OC  306 ± 2  113 ± 2
C=CC1(OC)CCCO1>>C=C=C1CCCO1.CO  313 ± 2  153 ± 2
C=CC1(OC)CCCO1>>C=C/C(=C\CCO)OC  339 ± 2  55 ± 2
C=CC1(OC)CCCO1>>CO[C@]12OCC[C@H]1[C@@H]2C  352 ± 8  50 ± 2
CC(O)/N=N\OCl>>CC=O.N#N.OCl  4 ± 2  -239 ± 2
CCC1=COCN1Cl>>CCC1=NCOC1Cl  56 ± 3  -152 ± 2
C=NC(=O)[C@H](CO)[C@H](N)F>>C=NC(=O)C(C=N)CO.F  149 ± 3  56 ± 3
C=NC(=O)[C@H](CO)[C@H](N)F>>C=N/C(O)=C\C(N)F.C=O  196 ± 3  145 ± 3
C=NC(=O)[C@H](CO)[C@H](N)F>>C=N[C@@]1(O)OC[C@@H]1[C@H](N)F  223 ± 3  59 ± 3
C=NC(=O)[C@H](CO)[C@H](N)F>>N[C@H](F)[C@H]1COCNC1=O  229 ± 3  -76 ± 3
C=NC(=O)[C@H](CO)[C@H](N)F>>N[C@H](F)[C@H]1COCN=C1O  280 ± 3  -45 ± 3
C=NC(=O)[C@H](CO)[C@H](N)F>>C/N=C1/O[C@]1(CO)[C@H](N)F  291 ± 3  123 ± 3
C=NC(=O)[C@H](CO)[C@H](N)F>>C=N/C(O)=C(\CO)C(N)F  295 ± 3  39 ± 3